Lowest calculated barriers found (gas phase, electronic energies; products apart; closed-shell steps only)

Reactions of CC/N=C(/C=N/C)CS
- C=C(/C=N/C)/N=C/C.S: activation energy 56.5 ± 0.6 kcal/mol   ΔE 18.8 ± 0.6 kcal/mol
- C/C=N/C(/C=N/C)CS: activation energy 66.5 ± 2.1 kcal/mol   ΔE 1.6 ± 0.6 kcal/mol
- CC/N=C1\CSN(C)C1: activation energy 76.7 ± 0.6 kcal/mol   ΔE 4.4 ± 0.7 kcal/mol